[1,2] shift of a group: 8 computed examples (gas phase, no zero-point energy; closed-shell steps only)

(barrier, reaction energy; eV)
N#CC(N)(Cl)C#CF>>N#C/C(N)=C(\Cl)[C]F  1.43 ± 0.03  0.11 ± 0.02
N#CC(N)(Cl)C#CF>>N#C/C([C]F)=C(/N)Cl  2.46 ± 0.02  -0.29 ± 0.02
CSC1(F)CCNC1>>C[S+](F)[C-]1CCNC1  2.73 ± 0.02  1.58 ± 0.02
BN(C)C([O-])=C=[SH+]>>BN(C)C(S)=C=O  0.94 ± 0.02  -1.04 ± 0.02
OCN(C#CON1CC1)CS>>[O-]C(=C=[N+](CO)CS)N1CC1  0.46 ± 0.03  -2.59 ± 0.03
C[C@H]1ONCC[C@@H]1F>>CC1C(F)CC[NH+]1[O-]  2.63 ± 0.09  0.72 ± 0.02
C#C[C@H]1[SiH2]NSN[C@@H]1CCC>>C#CC1[SiH2][NH+]([S-])NC1CCC  2.58 ± 0.09  1.73 ± 0.03
CC(=O)C(Cl)N=O>>CC(=O)/[N+]([O-])=C\Cl  1.68 ± 0.02  -0.09 ± 0.02